Computed reactions, easiest found (electronic energies, gas phase; products apart; closed-shell steps only; machine-learned potential)

Reactions of O=C1/C(=N/S)C1Cl

| product | barrier (kcal/mol) | reaction energy (kcal/mol) |
|---|---|---|
| Cl.O=C=CC#[N+][S-] | 24.7 ± 0.6 | -20.6 ± 0.6 |
| O=C(Cl)C=C=NS | 25.7 ± 0.6 | -41.5 ± 0.5 |

Reactions of P[C@@]1(S)NC[C@H]1S

| product | barrier (kcal/mol) | reaction energy (kcal/mol) |
|---|---|---|
| NCC(S)C(P)=S | 29.4 ± 0.5 | -10.1 ± 0.5 |
| PC1=NCC1S.S | 42.3 ± 0.5 | 15.9 ± 0.5 |
| NCC(S)C(=P)S | 42.5 ± 0.5 | -9.0 ± 0.5 |
| P=C1NCC1S.S | 42.6 ± 0.5 | 12.8 ± 0.5 |
| P.S=C1NCC1S | 52.6 ± 0.5 | 4.2 ± 0.5 |
| PC(=S)NCCS | 64.7 ± 0.5 | -20.2 ± 0.5 |
| PC(S)NCC=S | 67.3 ± 0.5 | 1.2 ± 0.5 |
| C=N.P/C(S)=C\S | 77.5 ± 2.1 | 14.9 ± 0.5 |

Reactions of CC1(C)CCC(SN)N1

| product | barrier (kcal/mol) | reaction energy (kcal/mol) |
|---|---|---|
| CCC(C)(C)/N=C/SN | 109.9 ± 0.7 | 7.7 ± 0.6 |

Reactions of COc1ccc(C(F)(F)F)s1

| product | barrier (kcal/mol) | reaction energy (kcal/mol) |
|---|---|---|
| COC1(F)C=CC(=C(F)F)S1 | 78.7 ± 0.8 | 25.3 ± 0.8 |
| COC=C=CC(=S)C(F)(F)F | 80.4 ± 0.8 | 48.3 ± 0.8 |
| COC(=S)C=C=CC(F)(F)F | 97.6 ± 0.8 | 30.5 ± 0.8 |